Computed reactions, easiest found (gas phase, no zero-point energy; products in contact; machine-learned potential, ±0.5 kcal/mol)

# [O+]#CCC(F)(F)F

| product | barrier (kcal/mol) | reaction energy (kcal/mol) | kind |
|---|---|---|---|
| O=C(F)C[C+](F)F | 31 | 23 | [1,3] shift of a group |
| F.[O+]#CC=C(F)F | 55 | 7 | loss of hydrogen fluoride |
| FC[C+](F)F.[C-]#[O+] | 58 | 40 | loss of carbon monoxide |
| [OH+]=C=CC(F)(F)F | 101 | 41 |  |